Calculated reactions (gas phase, no zero-point energy; relative to separate molecules; ±0.8 kcal/mol)

product, barrier (kcal/mol)

# C=CC(=C)C.N#CC/C=C/CCl
CC1=CC[C@H](CC#N)[C@@H](CCl)C1	22  ([4+2] cycloaddition)
CC1=CCC(C/C=C/CCl)=NC1	32  ([4+2] cycloaddition)